Calculated barriers (gas phase, electronic energies; relative to separate molecules; closed-shell steps only)

Reactions of C=C1SC1SC.CC1=CCO1
- CS[C@H]1S[C@@H]1C[C@]1(C)C=CO1: barrier 37.9 ± 0.8 kcal/mol  (addition)

---

Reactions of C=C(Br)C(=O)S.N=COC#CCl
- C=C(Br)C(=S)OC(N)OC#CCl: barrier 12.1 ± 0.8 kcal/mol  (addition)
- C=C(Br)C(=S)O/C(=C/Cl)OC=N: barrier 22.5 ± 0.9 kcal/mol  (addition)
- C=C(Br)C(=O)SC(Cl)[C]OC=N: barrier 43.1 ± 0.8 kcal/mol  (addition)

---

Reactions of C#C/C(=C\C=C)CC
- CCC1=C=CCC=C1: barrier 38.4 ± 0.4 kcal/mol  (ring closure (ring of 6))
- C#CC1(/C=C\C)CC1: barrier 77.0 ± 0.4 kcal/mol

---

Reactions of CC1=C(O)CCC(=O)C1C
- CC1=C(O)CC=C(O)C1C: barrier 68.9 ± 0.4 kcal/mol  ([1,3] hydrogen shift)
- C=C/C(O)=C(/C)C(C)C=O: barrier 81.4 ± 0.4 kcal/mol
- C=C/C(C)=C(/O)CCC=O: barrier 85.5 ± 0.4 kcal/mol
- CC1=C=CCC(=O)C1C.O: barrier 89.1 ± 0.4 kcal/mol  (loss of water)
- CCC(=O)C(C)C(C)=C=O: barrier 92.1 ± 0.4 kcal/mol

---

Reactions of CC1NC=C1N.OC(O)SCBr
- C[C@H]1N[C@@H](O[C@H](O)SCBr)[C@@H]1N: barrier 28.2 ± 0.8 kcal/mol  (addition)
- CC1C(N)=C[NH+]1CBr.OC(O)[S-]: barrier 61.7 ± 0.8 kcal/mol  (substitution at carbon)

---

Reactions of NOC=C=C(O)C(N)=O
- NO/C=C/C(=O)C(N)=O: barrier 47.3 ± 0.6 kcal/mol  ([1,3] hydrogen shift)
- NO/C=C1/C(=O)C1(N)O: barrier 49.6 ± 0.6 kcal/mol
- N.NOC=C=C=O.[C-]#[O+]: barrier 54.1 ± 0.7 kcal/mol
- N=C(O)C(O)=C=CON: barrier 55.7 ± 0.6 kcal/mol  ([1,3] hydrogen shift)

---

Reactions of C=C(O)C(C)(OC)C(=N)CN
- C/C(O)=C(\C)C(=N)CN.C=O: barrier 42.2 ± 0.8 kcal/mol  (loss of formaldehyde)
- CO[C@]1(C)C(=N)CN[C@@]1(C)O: barrier 61.2 ± 0.8 kcal/mol

---

Reactions of C=C(/C(=N/C)N(C)C)C(O)O
- CN(C)C1=C(C(O)O)CN1C: barrier 45.8 ± 0.8 kcal/mol  (ring closure (ring of 4))
- CN/C(=C1/COC1O)N(C)C: barrier 72.8 ± 0.8 kcal/mol